Computed barriers for different R in [R]C#C with methanol (addition) (gas phase, electronic energies; relative to separate molecules; lowest routes found; ±0.4 kcal/mol)

R = 4-(trifluoromethyl)phenyl: C#Cc1ccc(C(F)(F)F)cc1.CO → CO/C=C/c1ccc(C(F)(F)F)cc1

barrier relative to R = H, reaction energy (kcal/mol)
cyclobutyl: 3.2, -31.5
4-methylphenyl: 1.9, -31.9
H: 0.0, -35.1
4-(trifluoromethyl)phenyl: 0.4, -33.3
dimethylphosphino: -0.9, -31.7
methylthio: -5.9, -33.4
cyano: -8.5, -38.6
(R = H: 47.0 kcal/mol)